Calculated reactions, lowest barriers found (electronic energies, gas phase; reactants and products apart; closed-shell steps only)

reaction, barrier, reaction energy (kcal/mol)
N#Cc1ccc(/C=C(\[SiH3])C2CC2)cc1 -> C=C(C)/C([SiH3])=C/c1ccc(C#N)cc1 | 71.5 ± 2.2 | -10.0 ± 1.0
CC(=O)O/C=C(/C#N)C1CC1 -> CC(=O)CC/C=C(\C#N)C=O | 59.7 ± 0.8 | -9.2 ± 0.8
CC(=O)O/C=C(/C#N)C1CC1 -> C=C=O.N#CC(C=O)C1CC1 | 61.1 ± 0.8 | 34.1 ± 0.8
CC(=O)O/C=C(/C#N)C1CC1 -> C=C(C)/C(C#N)=C\OC(C)=O | 73.5 ± 2.2 | -10.1 ± 0.8
C=C(O)[C@]1(S)S[C@H]1C -> C=C(O)C(=S)C(C)S | 33.7 ± 0.6 | -5.3 ± 0.6
C=C(O)[C@]1(S)S[C@H]1C -> C[C@@H]1S[C@@](C)(O)C1=S | 40.9 ± 0.6 | -6.5 ± 0.6
C=C(O)[C@]1(S)S[C@H]1C -> CC1SCC(O)=C1S | 41.4 ± 2.1 | -20.2 ± 0.6
C=C(O)[C@]1(S)S[C@H]1C -> CC(=S)/C(S)=C(\C)O | 57.9 ± 2.1 | -9.2 ± 0.6
C=C(O)[C@]1(S)S[C@H]1C -> C=CC(S)(S)C(=C)O | 61.5 ± 0.6 | 9.3 ± 0.6
C=C(C)C1=C(C(C)O)CN1 -> C=C(C)C(=N)C(=C)C(C)O | 31.3 ± 0.7 | -16.1 ± 0.7
C=C(C)C1=C(C(C)O)CN1 -> C=C(C)C1=CCN1.CC=O | 61.0 ± 0.7 | 16.2 ± 0.7
C=C(C)C1=C(C(C)O)CN1 -> C[C@H]1CO[C@@H](C)C2=C1NC2 | 74.1 ± 0.8 | -0.6 ± 0.7
C=C/C(=C/SC)C1CC1 -> C=C/C=C(/C=C)CSC | 54.4 ± 0.6 | -8.6 ± 0.6
C=C/C(=C/SC)C1CC1 -> C=CC(=C/SC)/C=C/C | 64.2 ± 2.1 | -8.6 ± 0.6
C=C/C(=C/SC)C1CC1 -> C/C=C(/C1CC1)C1CS1 | 74.1 ± 0.7 | -0.8 ± 0.6
C/C(O)=C/C(O)=S -> CC(=O)/C=C(/O)S | 13.4 ± 0.5 | 12.4 ± 0.5
C/C(O)=C/C(O)=S -> C/C(O)=C/C(=O)S | 33.2 ± 0.5 | -1.0 ± 0.5
C/C(O)=C/C(O)=S -> CC(=O)C=C=S.O | 37.1 ± 0.5 | 30.2 ± 0.5
C=C(c1ccc(C)cc1)C1CC1 -> CC1=CC2CC(C3CC3)=C2C=C1 | 58.2 ± 0.5 | 40.4 ± 0.5
C=NC(=O)CN.O=C(S)C(O)F -> NC/C(O)=N/COC(F)C(=O)S | 18.9 ± 0.9 | -8.9 ± 0.8
C=NC(=O)CN.O=C(S)C(O)F -> C=NC(=O)CN[C@](O)(S)[C@H](O)F | 25.7 ± 0.8 | -11.2 ± 0.8
C=NC(=O)CN.O=C(S)C(O)F -> C=NC(O)(CN)O/C(S)=C(\O)F | 44.8 ± 0.8 | 8.9 ± 0.8